Calculated reactions, lowest barriers found (gas phase, no zero-point energy; products apart; closed-shell steps only)

Reactant: C/C(CO)=C(\Cl)Br
Product: C[C@]1([C@H](Cl)Br)CO1
Barrier: 71 ± 1 kcal/mol
Reaction energy: +7 ± 1 kcal/mol

Reactant: C/C(CO)=C(\Cl)Br
Product: C/C=C(/Cl)Br.C=O
Barrier: 75 ± 2 kcal/mol
Reaction energy: +20 ± 1 kcal/mol

Reactant: C/C(CO)=C(\Cl)Br
Product: C/C=C(\Cl)Br.C=O
Barrier: 91 ± 1 kcal/mol
Reaction energy: +20 ± 1 kcal/mol